Calculated reactions, lowest barriers found (gas phase, electronic energies; products apart; ±0.5 kcal/mol)

Reactant: CO[Si](C)(C)C=O
Product: CO[SiH](C)C.[C-]#[O+]
Barrier: 49.5 kcal/mol
Reaction energy: -1.5 kcal/mol

Reactant: CO[Si](C)(C)C=O
Product: C/[O+]=[Si-]/C.CC=O
Barrier: 62.0 kcal/mol
Reaction energy: 43.8 kcal/mol

Reactant: CO[Si](C)(C)C=O
Product: C/[O+]=[Si-]\C.CC=O
Barrier: 64.7 kcal/mol
Reaction energy: 44.3 kcal/mol

Reactant: CO[Si](C)(C)C=O
Product: [CH2-][Si](C)(C=O)[OH+]C
Barrier: 72.6 kcal/mol
Reaction energy: 65.3 kcal/mol

Reactant: CO[Si](C)(C)C=O
Product: C=O.C[SiH](C)C=O
Barrier: 78.3 kcal/mol
Reaction energy: 50.1 kcal/mol